Calculated reactions, lowest barriers found (gas phase, electronic energies; reactants and products apart; closed-shell steps only; ±0.6 kcal/mol)

Start: C#N.C=C[Si](C)(C)C

| product | barrier (kcal/mol) | reaction energy (kcal/mol) |
|---|---|---|
| C=C.C[Si](C)(C)C#N | 56 | -13 |
| C[Si](C)(C)/C=C/C=N | 63 | -13 |
| C=C/C=N\[Si](C)(C)C | 63 | -21 |
| CC(C#N)[Si](C)(C)C | 65 | -34 |
| C[Si](C)(C)CCC#N | 69 | -31 |
| CC1CC=N[Si]1(C)C | 73 | -34 |